Calculated reactions, lowest barriers found (gas phase, electronic energies; products apart; from a machine-learned potential)

BrC1=NC2=C(C1)C2

| product | barrier (kJ/mol) | reaction energy (kJ/mol) |
|---|---|---|
| C=C1C=CC(Br)=N1 | 142 ± 2 | -296 ± 2 |
| BrC1C=C2CC2=N1 | 152 ± 2 | 27 ± 2 |

CC1=CPSC(O)C1

| product | barrier (kJ/mol) | reaction energy (kJ/mol) |
|---|---|---|
| C/C(=C/PS)CC=O | 215 ± 3 | 44 ± 2 |
| C/C(=C/P=S)CCO | 237 ± 2 | 31 ± 2 |
| CC(=C/PS)/C=C/O | 248 ± 2 | 57 ± 2 |
| C/C(=C/PO)CC=S | 257 ± 2 | 65 ± 2 |
| CC1=C[PH](=S)C(O)C1 | 261 ± 9 | -44 ± 2 |
| CC1=CPSC=C1.O | 277 ± 2 | 55 ± 2 |
| CC(C)=CPSC=O | 382 ± 2 | 25 ± 2 |

C/N=N/C(=O)C(=O)O

| product | barrier (kJ/mol) | reaction energy (kJ/mol) |
|---|---|---|
| C/N=N/C1(O)OC1=O | 165 ± 2 | 111 ± 2 |
| C=NNC(=O)C(=O)O | 276 ± 2 | -59 ± 2 |